Calculated reactions and barriers (gas phase, no zero-point energy; products apart; from a machine-learned potential, ±2 kJ/mol)

O=C(CC[OH:1])[C:2](F)=[S:3] → O=C1CC[O:1][C:2]1(F)[SH:3] (rearrangement): broken O1–H4; formed O1–C2, S3–H4; energy change -41 kJ/mol, barrier 130 kJ/mol

O=C(CC[OH:1])[C:2](=S)[F:3] → O=C1CC[O:1][C:2]1=S.[FH:3] (loss of hydrogen fluoride): broken O1–H4, C2–F3; formed O1–C2, F3–H4; energy change -22 kJ/mol, barrier 177 kJ/mol

FC(=S)[C:2](CC[OH:3])=[O:1] → FC(=S)[C:2]1([OH:1])CC[O:3]1 (rearrangement): broken O3–H4; formed O1–H4, C2–O3; energy change +38 kJ/mol, barrier 218 kJ/mol

O=C(C(F)=S)[CH2:1][CH2:2][OH:3] → O=C(C(F)=S)[CH:1]=[CH2:2].[OH2:3] (loss of water): broken C1–H4, C2–O3; formed O3–H4; energy change +47 kJ/mol, barrier 243 kJ/mol

O=C(CC[OH:1])[C:2](F)=[S:3] → O=C1CC[O:1][S:3][CH:2]1F (rearrangement): broken O1–H4; formed O1–S3, C2–H4; energy change +11 kJ/mol, barrier 284 kJ/mol

FC(C(CC[OH:2])=[O:1])=[S:3] → FC1=C([OH:1])CC[O:2][S:3]1 (rearrangement): broken O2–H4; formed O1–H4, O2–S3; energy change +59 kJ/mol, barrier 292 kJ/mol